Calculated reactions, lowest barriers found (gas phase, no zero-point energy; reactants and products apart; closed-shell steps only; from a machine-learned potential)

# C=CCOC(=O)OC
1. C=CCOC.O=C=O; energy change 0 ± 1 kcal/mol, activation energy 56 ± 1 kcal/mol  (loss of carbon dioxide)
2. C=C=C.COC(=O)O; energy change 24 ± 1 kcal/mol, activation energy 63 ± 1 kcal/mol
3. COC(=O)OC1CC1; energy change 7 ± 1 kcal/mol, activation energy 63 ± 1 kcal/mol
4. C/C=C\OC(=O)OC; energy change -3 ± 1 kcal/mol, activation energy 70 ± 1 kcal/mol
5. COC1(O)CC=CO1; energy change 8 ± 1 kcal/mol, activation energy 79 ± 1 kcal/mol
6. COC1(O)C=CCO1; energy change 10 ± 1 kcal/mol, activation energy 84 ± 1 kcal/mol
7. C=C1COC1(O)OC; energy change 30 ± 1 kcal/mol, activation energy 89 ± 1 kcal/mol
8. C=CC=O.COC=O; energy change 19 ± 1 kcal/mol, activation energy 90 ± 1 kcal/mol


# O=C1SC=C=CS1
1. C#CC=S.O=C=S; energy change -2 ± 1 kcal/mol, activation energy 31 ± 1 kcal/mol  (retro-[4+2] cycloaddition)
2. O=C1SC=C2SC12; energy change 2 ± 1 kcal/mol, activation energy 46 ± 2 kcal/mol
3. O=C1SC=C1C=S; energy change -13 ± 1 kcal/mol, activation energy 52 ± 1 kcal/mol  ([1,3] shift of a group)


# C=NC(C)(C)OC(F)(Br)CF
1. CC(C)=NCBr.O=C(F)CF; energy change -5 ± 1 kcal/mol, activation energy 18 ± 1 kcal/mol
2. C=NC(C)(C)Br.O=C(F)CF; energy change -6 ± 1 kcal/mol, activation energy 21 ± 1 kcal/mol
3. C=NC(C)(C)O.F/C=C(/F)Br; energy change 28 ± 1 kcal/mol, activation energy 83 ± 1 kcal/mol


# CC(=O)C1NCC(=O)C1(C)C
1. CC1(C)C=NCC1=O.C[C]O; energy change 72 ± 1 kcal/mol, activation energy 66 ± 1 kcal/mol
2. CC1(C)C(=O)CN2[C@H]1[C@]2(C)O; energy change 17 ± 1 kcal/mol, activation energy 69 ± 2 kcal/mol
3. C=C(O)C1NCC(=O)C1(C)C; energy change 8 ± 1 kcal/mol, activation energy 69 ± 1 kcal/mol  ([1,3] hydrogen shift)
4. C.CC1(C)C=NCC1=O.[C-]#[O+]; energy change 18 ± 1 kcal/mol, activation energy 81 ± 1 kcal/mol
5. CC1(C)C=NCC1=O.CC=O; energy change 21 ± 1 kcal/mol, activation energy 81 ± 1 kcal/mol  (loss of acetaldehyde)
6. CC(=O)[C@H]1N2C[C@]2(O)C1(C)C; energy change 37 ± 1 kcal/mol, activation energy 85 ± 1 kcal/mol


# COCCOC(=O)OCO
1. C=O.COCCOC(=O)O; energy change 17 ± 1 kcal/mol, activation energy 24 ± 1 kcal/mol  (loss of formaldehyde)
2. COC(C)OC(=O)OCO; energy change -10 ± 1 kcal/mol, activation energy 69 ± 1 kcal/mol
3. C=COC(=O)OCO.CO; energy change 16 ± 1 kcal/mol, activation energy 78 ± 1 kcal/mol  (loss of methanol)


# C=C1CCC(C)(NC)C1
1. C=C(C)CCC(=C)NC; energy change 10 ± 1 kcal/mol, activation energy 70 ± 1 kcal/mol
2. C.C=C1CC/C(=N/C)C1; energy change 12 ± 1 kcal/mol, activation energy 83 ± 2 kcal/mol  (loss of methane)
3. C=C(CC)C/C(C)=N/C; energy change 7 ± 1 kcal/mol, activation energy 96 ± 1 kcal/mol
4. C=C(CC)C/C(C)=N\C; energy change 7 ± 1 kcal/mol, activation energy 97 ± 1 kcal/mol
5. C.C=C1CC/C(=N\C)C1; energy change 12 ± 1 kcal/mol, activation energy 99 ± 1 kcal/mol  (loss of methane)


# C=CO/C(C)=C(\C)O
1. C=C(O)[C@]1(C)O[C@@H]1C; energy change -1 ± 1 kcal/mol, activation energy 48 ± 1 kcal/mol
2. CC(=O)[C@]1(C)O[C@@H]1C; energy change -11 ± 1 kcal/mol, activation energy 61 ± 2 kcal/mol
3. C=C=C(C)O.CC=O; energy change 21 ± 1 kcal/mol, activation energy 62 ± 1 kcal/mol  (loss of acetaldehyde)
4. C=C.C=C(O)C(C)=O; energy change 0 ± 1 kcal/mol, activation energy 65 ± 1 kcal/mol  (loss of ethylene)
5. C=C=C(C)O.C=CO; energy change 30 ± 1 kcal/mol, activation energy 82 ± 1 kcal/mol
6. CC1=C(O)CC(C)O1; energy change -17 ± 1 kcal/mol, activation energy 90 ± 1 kcal/mol


# NCC(=O)NO.SC1CONS1
1. NC[C@](O)(NO)S[C@H]1CONS1; energy change 1 ± 1 kcal/mol, activation energy 35 ± 1 kcal/mol  (addition)


# C=C1CC(=O)C(F)C1
1. C=C1C=CC(=O)C1.F; energy change 0 ± 1 kcal/mol, activation energy 58 ± 1 kcal/mol  (loss of hydrogen fluoride)
2. C=C1C=C(O)C(F)C1; energy change 1 ± 1 kcal/mol, activation energy 72 ± 1 kcal/mol  ([1,3] hydrogen shift)
3. C[C@]12CC(=O)[C@@]1(F)C2; energy change 24 ± 1 kcal/mol, activation energy 78 ± 2 kcal/mol


# COC(=N)/C(O)=C(/N)C(C)Cl
1. CO/C(N)=C(/[O-])C(=[NH2+])C(C)Cl; energy change 18 ± 1 kcal/mol, activation energy 19 ± 1 kcal/mol  ([1,4] hydrogen shift)
2. CO[C@H]1N[C@]1(O)/C(N)=C(\C)Cl; energy change 32 ± 1 kcal/mol, activation energy 84 ± 2 kcal/mol


# CN1[C@H]2[C@@H](CCCN)[C@]21F
1. C/N=C(F)\C=C\CCCN; energy change -62 ± 1 kcal/mol, activation energy 25 ± 1 kcal/mol
2. C/N=C/C(F)=C\CCCN; energy change -54 ± 1 kcal/mol, activation energy 26 ± 1 kcal/mol
3. [CH]N(C)/C(F)=C\CCCN; energy change -9 ± 1 kcal/mol, activation energy 28 ± 1 kcal/mol


# C[C@H](CP)ON[C@@H]1NO1
1. CC(CP)O/N=C/NO; energy change -15 ± 1 kcal/mol, activation energy 50 ± 1 kcal/mol
2. CC(CP)O/N=C\NO; energy change -15 ± 1 kcal/mol, activation energy 63 ± 1 kcal/mol